Lowest calculated barriers found (gas phase, electronic energies; products apart)

Reactant: O[C@H]1NC(=S)N2C[C@@H]12
Product: O[C@H]1N=C(S)N2C[C@@H]12
Barrier: 178 ± 2 kJ/mol
Reaction energy: 36 ± 2 kJ/mol

Reactant: O[C@H]1NC(=S)N2C[C@@H]12
Product: N=C(S)N1CC1C=O
Barrier: 214 ± 2 kJ/mol
Reaction energy: 62 ± 2 kJ/mol

Reactant: O[C@H]1NC(=S)N2C[C@@H]12
Product: NC(=S)N1CC1C=O
Barrier: 231 ± 2 kJ/mol
Reaction energy: 16 ± 2 kJ/mol

Reactant: O[C@H]1NC(=S)N2C[C@@H]12
Product: O.S=C1N=CC2CN12
Barrier: 255 ± 2 kJ/mol
Reaction energy: 92 ± 2 kJ/mol

Reactant: O[C@H]1NC(=S)N2C[C@@H]12
Product: OC1=CCN=C(S)N1
Barrier: 291 ± 2 kJ/mol
Reaction energy: -45 ± 2 kJ/mol

Reactant: O[C@H]1NC(=S)N2C[C@@H]12
Product: C=[N+](CC=O)C(=N)[S-]
Barrier: 341 ± 2 kJ/mol
Reaction energy: 75 ± 2 kJ/mol

Reactant: CC(C)C(=O)C(=O)C1CO1
Product: CC(C)C(=O)C(=O)CC=O
Barrier: 224 ± 9 kJ/mol
Reaction energy: -101 ± 2 kJ/mol

Reactant: CC(C)C(=O)C(=O)C1CO1
Product: CC(C)C(=O)/C([O-])=C1\C[OH+]1
Barrier: 294 ± 2 kJ/mol
Reaction energy: 226 ± 2 kJ/mol

Reactant: CC(C)C(=O)C(=O)C1CO1
Product: CC(C)=C(O)C(=O)C1CO1
Barrier: 313 ± 2 kJ/mol
Reaction energy: 33 ± 2 kJ/mol